[1,2] hydrogen shift, calculated reaction energy (gas phase, electronic energies; closed-shell steps only; machine-learned potential)

(reaction energy; kcal/mol)
- O=C(O)CC/C=N/[OH2+] → O=C(O)CC/C=[NH+]/O: -29.1 ± 0.6
- [OH2+]/N=C/Cc1ccc(F)cc1 → O/[NH+]=C/Cc1ccc(F)cc1: -26.7 ± 0.8
- CN(O)C(C)(C)C=O → C[NH+]([O-])C(C)(C)C=O: +16.0 ± 0.6
- OCCC/C(=N\[OH2+])C1CC1 → OCCC/C(=[NH+]\O)C1CC1: -28.4 ± 0.7
- CO/C(CCCO)=N\[OH2+] → CO/C(CCCO)=[NH+]\O: -27.7 ± 0.6
- COC/C(=N/[OH2+])C(F)(F)F → COC/C(=[NH+]/O)C(F)(F)F: -29.5 ± 0.7
- C/C(=N\[OH2+])c1ccco1 → C/C(=[NH+]\O)c1ccco1: -33.5 ± 0.6
- [OH2+]/N=C/CCc1ccccc1 → O/[NH+]=C/CCc1ccccc1: -24.7 ± 0.8
- [OH2+]/N=C(\CF)CBr → O/[NH+]=C(\CF)CBr: -20.6 ± 0.5
- [OH2+]/N=C(/Cc1ccc(F)cc1)C(F)(F)F → O/[NH+]=C(/Cc1ccc(F)cc1)C(F)(F)F: -25.4 ± 1.1